Isomers, calculated energies in kJ/mol (gas phase, electronic energies; best shapes found; machine-learned potential, ±2 kJ/mol)

C[C@H]1COC[C@](C)(CO)C1 < CC(C=O)CC(C)(C)CO < C=C(C)CC(C)(CO)CO
0, 14, 57

---

CC(=O)OC(C)(Cl)SN < CC(Cl)(OCC=O)SN < C[C@](Cl)(O[C@@H]1CO1)SN
0, 106, 166

---

C/C=C1\C=CC=C1Cl < C=CC1=C(Cl)C=CC1 < C=CC1=CCC=C1Cl < C=CC1C=CC=C1Cl < Cl[C@]12C3=CC[C@H]1[C@H]2C3
0, 5, 20, 37, 311

---

C=C=NC(=O)C#CCC < C#C/N=C(\O)C#CCC < C#CNC(O)=C=C=CC
0, 50, 138

---

C=C1C=CC(F)=N1 < N#CCC1C=C1F < C=C=NC1(F)C=C1 < C=C=NC1=CC1F
0, 202, 275, 287

---

CC1NNC(=C=C(N)CCl)O1 < C=CO[C-](/C=C(\N)CCl)[NH+]=N < C=COC(=C=C(N)CCl)NN < C=COC1=C(C(N)CCl)NN1
0, 64, 86, 95